Calculated reaction energies (electronic energies, gas phase; relative to separate molecules; machine-learned potential, ±0.9 kcal/mol)

From CCC1CO1.CP(C)C
→ CCC1CP(C)(C)(C)O1: reaction energy -25 kcal/mol
→ CCC1COP1(C)(C)C: reaction energy -21 kcal/mol
From C=CO.Clc1ccc(C2CO2)cc1
→ O[C@H]1C[C@H]2C=C([C@@H]3CO3)[C@@H]1C=C2Cl: reaction energy 0 kcal/mol
→ O[C@H]1C[C@@]2(Cl)C=C[C@]1([C@H]1CO1)C=C2: reaction energy +2 kcal/mol
→ O=CC[C@]1(Cl)C=CC([C@H]2CO2)=CC1: reaction energy +2 kcal/mol
→ C=C(O)[C@@]1([C@H]2CO2)C=C[C@H](Cl)C=C1: reaction energy +11 kcal/mol
From BrC1CO1.C=CO
→ C=COC(Br)CO: reaction energy -31 kcal/mol